Isomers, calculated energies in eV (electronic energies, gas phase; best shapes found; ±0.02 eV)

S=C1C=CCC1  0.00
C=CCC=C=S  1.28
S=C1C[C@H]2C[C@@H]12  1.44
C=CCC#CS  1.81
C#CSCC=C  1.93

CC(N)C1=NCCO1  0.00
C/N=C(\C=O)C(C)N  0.80
C[C@H]1NCN[C@@]12CO2  1.11
C=N[C@]1([C@@H](C)N)CO1  1.41

N#CCOP(=O)(O)O  0.00
N#CC[OH+]P(=O)([O-])O  1.38
O=P(O)(O)OC1=NC1  1.52
C=C=NOP(=O)(O)O  2.53

C[C@H]1CPC=C[C@]1(C)O  0.00
CCCP/C=C\C(C)=O  0.25
C=CPCC(C)C(C)=O  0.38